Calculated start, saddle point and product (gas phase, electronic energies; ±1.3 kcal/mol)

Cc1ccncn1 → C1=NC=N[C@@H]2C[C@H]12

13
reactant, positions in Å
C 0.998 -0.360 0.184
C 1.727 0.674 -0.379
N 1.147 1.746 -0.926
C -0.184 1.750 -0.891
N -0.985 0.816 -0.380
C -0.390 -0.253 0.163
C -1.276 -1.323 0.717
H 1.487 -1.217 0.622
H 2.809 0.649 -0.397
H -0.672 2.611 -1.328
H -2.202 -0.885 1.081
H -0.785 -1.868 1.520
H -1.530 -2.035 -0.069

13
transition state, 90.7 kcal/mol above the reactant
C 0.956 -0.523 0.123
C 1.662 0.495 -0.461
N 1.079 1.557 -1.041
C -0.300 1.589 -0.963
N -1.108 0.717 -0.464
C -0.531 -0.512 0.055
C -1.224 -0.948 1.300
H 1.462 -1.359 0.588
H 2.744 0.487 -0.463
H -0.744 2.488 -1.373
H -2.262 -0.685 1.426
H -0.791 -1.732 1.904
H -0.795 -1.271 -0.710

13
product, 36.7 kcal/mol relative to the reactant
C 0.738 -0.670 0.248
C 1.364 0.560 -0.197
N 0.733 1.590 -0.646
C -0.614 1.407 -0.976
N -1.286 0.313 -0.958
C -0.755 -0.778 -0.252
C -0.431 -0.603 1.184
H 1.349 -1.559 0.279
H 2.450 0.613 -0.193
H -1.074 2.273 -1.433
H -0.663 0.361 1.614
H -0.567 -1.457 1.829
H -1.100 -1.746 -0.580

Changing bonds at start, saddle and product (Å; atoms numbered as listed): C7–H13 1.09, 2.08, 2.21; C1–C7 2.53, 2.51, 1.50; C6–H13 2.13, 1.11, 1.08